Computed reactions and their energies (gas phase, electronic energies; reactants and products apart; closed-shell steps only; from a machine-learned potential)

# CCSCN=O.O=C=CCCCl
* CCSC[NH+]([O-])C(C=C=O)CCl, reaction energy -6.6 ± 0.8 kcal/mol  (addition)

# CCSC(C)CB(C)N
* CB(N)C(C)SC(C)C, reaction energy -0.8 ± 0.6 kcal/mol
* C=CCB(C)N.CCS, reaction energy +22.8 ± 0.6 kcal/mol
* CB(N)CCSC(C)C, reaction energy -0.5 ± 0.6 kcal/mol

# C/C=C(\CF)CC(O)S
* C/C=C(\CF)CC=S.O, reaction energy +13.7 ± 0.6 kcal/mol  (loss of water)
* C/C=C(\CF)CC=O.S, reaction energy +11.7 ± 0.6 kcal/mol  (loss of hydrogen sulfide)
* C[C@H]1S[C@H](O)C[C@@H]1CF, reaction energy -20.0 ± 0.6 kcal/mol
* CC[C@]1(CF)C[C@@H](S)O1, reaction energy +4.6 ± 0.6 kcal/mol
* C/C=C(/C)CF.OC=S, reaction energy +10.1 ± 0.6 kcal/mol

# CON1C(=O)N[C@H](F)[C@H]1CO
* COn1c(CO)c[nH]c1=O.F, reaction energy +12.9 ± 0.8 kcal/mol  (loss of hydrogen fluoride)
* C=O.OC[C@H]1N=C(O)N[C@@H]1F, reaction energy -9.9 ± 0.8 kcal/mol  (loss of formaldehyde)

# CC1(OC(F)=S)CO1
* C=C1CO1.O=C(F)S, reaction energy +18.0 ± 0.6 kcal/mol
* CC1(SC(=O)F)CO1, reaction energy -15.3 ± 0.6 kcal/mol  ([1,3] shift of a group)
* CC(=O)COC(F)=S, reaction energy -22.5 ± 0.6 kcal/mol
* CC(=O)CSC(=O)F, reaction energy -41.6 ± 0.6 kcal/mol
* CC1(F)CO1.O=C=S, reaction energy -20.7 ± 0.6 kcal/mol
* CC(C=O)OC(F)=S, reaction energy -18.8 ± 0.6 kcal/mol

# C[C@]12C[C@H]1C2=N.S=NC1C=N1
* C[C@]12C[C@H]1[C@@H]2NS/N=C1C=N/1, reaction energy -24.3 ± 2.1 kcal/mol  (addition)
* C[C@]12C[C@H]1/C2=N\SN[C@@H]1C=N1, reaction energy -28.9 ± 2.1 kcal/mol  (addition)

# CC1(ON)C=NC1
* C=N/C=C(\C)ON, reaction energy -9.2 ± 0.5 kcal/mol  (ring opening)
* CC1=CNC1.N=O, reaction energy +33.5 ± 0.5 kcal/mol
* CC1(O[NH-])C=[NH+]C1, reaction energy +49.2 ± 2.1 kcal/mol  ([1,5] hydrogen shift)
* CC(=O)C/N=C\N, reaction energy -68.4 ± 0.5 kcal/mol
* [C-]#[N+]CC(C)ON, reaction energy -8.4 ± 0.5 kcal/mol

# CC[C@]1(C=N)C[Si@@]1(S)C=O
* CC[C@]1(C=[NH2+])C[Si@@]1([S-])C=O, reaction energy -16.2 ± 0.7 kcal/mol  ([1,5] hydrogen shift)
* CC[C@@]12C=N[C@@H](O)[Si@]1(S)C2, reaction energy -2.5 ± 0.7 kcal/mol
* CCC(C)(C=N)[Si](=S)C=O, reaction energy -8.8 ± 0.7 kcal/mol